Calculated reactions, lowest barriers found (gas phase, electronic energies; products apart; machine-learned potential, ±0.5 kcal/mol)

From C[C@H]1OC(=S)[C@@H]1N

| product | barrier (kcal/mol) | reaction energy (kcal/mol) |
|---|---|---|
| C/C=C/N.O=C=S | 39.5 | -16.6 |
| C[C@H]1O[C@]2(S)N[C@H]12 | 67.7 | 33.5 |